Lowest calculated barriers found (gas phase, no zero-point energy; reactants and products apart; closed-shell steps only)

reactant: CN(C(N)P)P(C)C
product: CN(C=N)P(C)C.P
reaction energy: 29 ± 2 kJ/mol
barrier: 171 ± 2 kJ/mol

reactant: CN(C(N)P)P(C)C
product: CNP(C)C.NC=P
reaction energy: 45 ± 2 kJ/mol
barrier: 182 ± 2 kJ/mol

reactant: CN(C(N)P)P(C)C
product: CN(C=P)P(C)C.N
reaction energy: 15 ± 2 kJ/mol
barrier: 188 ± 2 kJ/mol

reactant: CN(C(N)P)P(C)C
product: C=PC.CNC(N)P
reaction energy: 150 ± 2 kJ/mol
barrier: 241 ± 2 kJ/mol

reactant: CN(C(N)P)P(C)C
product: CNP(C)C.N=CP
reaction energy: 72 ± 2 kJ/mol
barrier: 244 ± 2 kJ/mol

* * *

reactant: C[C@H](Cl)[C@@H](O)CF
product: C=CC(O)CF.Cl
reaction energy: 97 ± 2 kJ/mol
barrier: 229 ± 2 kJ/mol

reactant: C[C@H](Cl)[C@@H](O)CF
product: C/C=C(/O)CF.Cl
reaction energy: 79 ± 2 kJ/mol
barrier: 257 ± 2 kJ/mol

reactant: C[C@H](Cl)[C@@H](O)CF
product: CC(C=O)CF.Cl
reaction energy: 47 ± 2 kJ/mol
barrier: 260 ± 2 kJ/mol

reactant: C[C@H](Cl)[C@@H](O)CF
product: C=C(O)C(C)Cl.F
reaction energy: 39 ± 2 kJ/mol
barrier: 283 ± 2 kJ/mol

reactant: C[C@H](Cl)[C@@H](O)CF
product: OC(CF)CCCl
reaction energy: 13 ± 2 kJ/mol
barrier: 317 ± 2 kJ/mol

reactant: C[C@H](Cl)[C@@H](O)CF
product: C/C(Cl)=C\CF.O
reaction energy: 66 ± 2 kJ/mol
barrier: 322 ± 2 kJ/mol

reactant: C[C@H](Cl)[C@@H](O)CF
product: CC(Cl)/C=C/F.O
reaction energy: 65 ± 2 kJ/mol
barrier: 334 ± 2 kJ/mol

reactant: C[C@H](Cl)[C@@H](O)CF
product: CC(Cl)C=O.CF
reaction energy: 81 ± 2 kJ/mol
barrier: 387 ± 2 kJ/mol

* * *

reactant: C=C1CPC(C)S1
product: C=CPCC(C)=S
reaction energy: 75 ± 2 kJ/mol
barrier: 227 ± 2 kJ/mol

reactant: C=C1CPC(C)S1
product: C[C@H]1S[C@]2(C)CP12
reaction energy: 36 ± 2 kJ/mol
barrier: 251 ± 9 kJ/mol

reactant: C=C1CPC(C)S1
product: C/C=P/CC(C)=S
reaction energy: 62 ± 2 kJ/mol
barrier: 251 ± 2 kJ/mol

reactant: C=C1CPC(C)S1
product: C=C(S)C/P=C/C
reaction energy: 85 ± 2 kJ/mol
barrier: 256 ± 2 kJ/mol

reactant: C=C1CPC(C)S1
product: C=C(S)C/P=C\C
reaction energy: 91 ± 2 kJ/mol
barrier: 265 ± 2 kJ/mol

* * *

reactant: C=C(Cl)C=O
product: OC1C=C1Cl
reaction energy: 171 ± 1 kJ/mol
barrier: 297 ± 2 kJ/mol

reactant: C=C(Cl)C=O
product: C=C1OC1Cl
reaction energy: 126 ± 2 kJ/mol
barrier: 319 ± 2 kJ/mol

reactant: C=C(Cl)C=O
product: C#CC=O.Cl
reaction energy: 146 ± 1 kJ/mol
barrier: 334 ± 2 kJ/mol

reactant: C=C(Cl)C=O
product: O=C/C=C\Cl
reaction energy: 2 ± 1 kJ/mol
barrier: 435 ± 2 kJ/mol

* * *

reactant: C=C(C)C(C)(C)C(C)CC
product: CC[C@H](C)[C@@]1(C)CC1(C)C
reaction energy: 18 ± 2 kJ/mol
barrier: 341 ± 9 kJ/mol

reactant: C=C(C)C(C)(C)C(C)CC
product: C.C=C(C)C(=C)C(C)CC
reaction energy: 67 ± 2 kJ/mol
barrier: 386 ± 9 kJ/mol

reactant: C=C(C)C(C)(C)C(C)CC
product: C[C@H]1[C@H](C)C(C)(C)C1(C)C
reaction energy: -13 ± 2 kJ/mol
barrier: 389 ± 2 kJ/mol

reactant: C=C(C)C(C)(C)C(C)CC
product: C.C#CC(C)(C)C(C)CC
reaction energy: 132 ± 2 kJ/mol
barrier: 455 ± 9 kJ/mol

* * *

reactant: CNCC(=O)Cl.N=CC(=O)ON
product: CN(CC(=O)Cl)C(=O)C=N.NO
reaction energy: -11 ± 4 kJ/mol
barrier: 138 ± 4 kJ/mol

* * *

reactant: CC1(N)CP1.CP(Br)C=C=O
product: CP(Br)/C=C(\O)P1CC1(C)N
reaction energy: -74 ± 3 kJ/mol
barrier: 150 ± 3 kJ/mol

reactant: CC1(N)CP1.CP(Br)C=C=O
product: CP(Br)[C@H](C=O)P1C[C@@]1(C)N
reaction energy: -91 ± 3 kJ/mol
barrier: 153 ± 3 kJ/mol

reactant: CC1(N)CP1.CP(Br)C=C=O
product: CP(Br)CC(=O)NC1(C)CP1
reaction energy: -152 ± 3 kJ/mol
barrier: 157 ± 3 kJ/mol

reactant: CC1(N)CP1.CP(Br)C=C=O
product: CP(Br)[C@H]1P[C@@](C)(N)CC1=O
reaction energy: -176 ± 3 kJ/mol
barrier: 176 ± 3 kJ/mol

reactant: CC1(N)CP1.CP(Br)C=C=O
product: C/P=C\C=O.CC1(N)CP1Br
reaction energy: 22 ± 3 kJ/mol
barrier: 183 ± 3 kJ/mol

* * *

reactant: C/C(=C/N)N(O)C(C)C
product: C/C(C=N)=N/C(C)C.O
reaction energy: -100 ± 3 kJ/mol
barrier: 125 ± 3 kJ/mol

* * *

reactant: CC(Cl)(CC=O)C(N)=O
product: C[C@]1(Cl)C=CO[C@]1(N)O
reaction energy: 67 ± 3 kJ/mol
barrier: 162 ± 3 kJ/mol

reactant: CC(Cl)(CC=O)C(N)=O
product: CC(Cl)(CC=O)C(=N)O
reaction energy: 61 ± 3 kJ/mol
barrier: 202 ± 3 kJ/mol

reactant: CC(Cl)(CC=O)C(N)=O
product: C[C@]1(Cl)C[C@@H](O)NC1=O
reaction energy: -35 ± 3 kJ/mol
barrier: 313 ± 3 kJ/mol

reactant: CC(Cl)(CC=O)C(N)=O
product: CC(Cl)CC=O.N=C=O
reaction energy: 70 ± 3 kJ/mol
barrier: 375 ± 3 kJ/mol

* * *

reactant: CC(=O)/N=C1\CCCOC1
product: C/C(O)=N/C1=CCCOC1
reaction energy: 21 ± 3 kJ/mol
barrier: 125 ± 3 kJ/mol

* * *

reactant: N=C=C1ONS1.S[C@]12O[C@H]1CS2
product: N/C(SCC1OC1=S)=C1/ONS1
reaction energy: -216 ± 4 kJ/mol
barrier: 43 ± 4 kJ/mol

* * *

reactant: C=CN(C)C(C)(C)N=C
product: C/N=C\CCN=C(C)C
reaction energy: -37 ± 3 kJ/mol
barrier: 136 ± 3 kJ/mol

reactant: C=CN(C)C(C)(C)N=C
product: C=CN=C.CN=C(C)C
reaction energy: 62 ± 3 kJ/mol
barrier: 185 ± 3 kJ/mol

reactant: C=CN(C)C(C)(C)N=C
product: C=C=NC.CN=C(C)C
reaction energy: 82 ± 3 kJ/mol
barrier: 233 ± 3 kJ/mol